Loss of propene, calculated reaction energy (gas phase, no zero-point energy; products apart; closed-shell steps only; from a machine-learned potential, ±0.6 kcal/mol)

reaction energy in kcal/mol
CCCN(C)C(F)=S → C/N=C(\F)S.C=CC: +32
C=CCN(CC)C(OC)ON → C/C=N/C(OC)ON.C=CC: +11
C=C(C)C(C)(O)CCOC → C=CC.COCCC(C)=O: +12
C=CCC(N)B(O)/C(C)=C\C → C/C=C(/C)B(O)C=N.C=CC: +14
CC(C)N(C)C(=O)S → C=CC.CNC(=O)S: +21
CC(C)SC(O)(F)Cl → C=CC.OC(F)(S)Cl: +25
CC(C)N(C)C(=O)S → C/N=C(/O)S.C=CC: +36
CCCN(C)C(F)=S → C=CC.CNC(F)=S: +19
CCCN(C)C(F)=S → C/N=C(/F)S.C=CC: +32
CCCC/C=C(/C)NO → C=CC.C=CC(C)NO: +27